Computed reactions, easiest found (gas phase, no zero-point energy; ±0.6 kcal/mol)

product, barrier, reaction energy (kcal/mol)

**O=C1NC2NCC(O)=C12**
N=C(O)C1=CNCC1=O	15	-37
O=C1CNC2NC(O)=C12	23	10  ([1,5] hydrogen shift)
NC/C(O)=C1\C=NC1=O	59	5
NC(=O)C1=CNCC1=O	63	-51
[O-]C1=C2[C@H](N1)[NH+]=C[C@@H]2O	64	35  ([1,2] hydrogen shift)
OC1=NC2NCC(O)=C12	69	19  ([1,3] hydrogen shift)